Calculated barriers (electronic energies, gas phase; relative to separate molecules; closed-shell steps only)

C=C(F)C1(CC)C=NC1=S

| product | barrier (kcal/mol) |
|---|---|
| C=C(F)/C(=C/N=C=S)CC | 24 ± 1 |
| C=C(F)/C(=C\N=C=S)CC | 28 ± 1 |
| C#N.C=C(F)C(=C=S)CC | 50 ± 2 |
| C/C(F)=C1/C=NC1=S.C=C | 58 ± 1 |
| CC[C@@]12C3=N[C@@H]1[C@]2(F)CS3 | 62 ± 2 |

C/C=C(Cl)/N=C/O

| product | barrier (kcal/mol) |
|---|---|
| C/C=C(\Cl)NC=O | 37 ± 1 |
| CC=C=NC(O)Cl | 52 ± 1 |

CC1=C(N=S)N1.ClCC1=CC1

| product | barrier (kcal/mol) |
|---|---|
| C[C@@]1([C@@H]2C=C2CCl)N/C1=N/S | 20 ± 2 |

CCOC(N)B(C)S

| product | barrier (kcal/mol) |
|---|---|
| CB(S)C=N.CCO | 56 ± 1 |
| CCO/C=[NH+]/[BH-](C)S | 61 ± 1 |
| CBS.CCOC=N | 63 ± 1 |

CCC(C)(C)C(C)N=N

| product | barrier (kcal/mol) |
|---|---|
| CCC(C)(C)C(C)=[N+]=[N-].[H][H] | 54 ± 1 |
| C/C=N/N.CC=C(C)C | 57 ± 1 |
| C/C=N\N.C=C(C)CC | 62 ± 1 |
| CC.CC=C(C)C.N#N | 75 ± 1 |

NNC1=NC(O)=C(N)C1CS

| product | barrier (kcal/mol) |
|---|---|
| N/[NH+]=C1\N=C(O)[C@@H](N)[C@@H]1C[S-] | 29 ± 1 |
| NNC1(CS)C=C(N)C(O)=N1 | 45 ± 1 |
| NNC1=[NH+]C([O-])=C(N)C1CS | 51 ± 1 |
| N/N=C1\N=C(O)[C@@H](N)[C@H]1CS | 72 ± 1 |

C=C(N)C(=O)C(=C)NC

| product | barrier (kcal/mol) |
|---|---|
| C=C([NH-])C(=O)/C(C)=[NH+]/C | 53 ± 2 |

CO/C(=C(/C)N)C(C)C=O

| product | barrier (kcal/mol) |
|---|---|
| C=C(N)[C@]1(OC)[C@H](C)[C@@H]1O | 41 ± 1 |
| COC1=C(C)COC1(C)N | 56 ± 1 |
| CC(=N)[C@@](C)(O)[C@@H](C)C=O | 69 ± 1 |
| COC(/C(C)=C\O)=C(/C)N | 71 ± 1 |